Calculated reactions and barriers (gas phase, electronic energies; products apart; closed-shell steps only; ±2 kJ/mol)

reactant: C[CH:1]1[CH2:2][CH2:3]C(Cl)=N[CH2:4]1
product: C[CH:1]=[CH2:2].ClC(N=[CH2:4])=[CH2:3]
bonds: broken C1-C4, C2-C3
reaction energy: 207 kJ/mol
barrier: 293 kJ/mol

reactant: Cl[C:3]1=N[CH2:4][CH:2]([CH3:1])CC1
product: Cl[CH:3](CC[CH:2]=[CH2:1])N=[CH2:4]
bonds: broken C1-H5, C2-C4; formed C3-H5
reaction energy: 114 kJ/mol
barrier: 337 kJ/mol

reactant: C[CH:1]1CCC(Cl)=[N:2][CH2:3]1
product: C[C:1](CCC(Cl)=[NH:2])=[CH2:3]
bonds: broken C1-H4, N2-C3; formed N2-H4
reaction energy: 55 kJ/mol
barrier: 338 kJ/mol

reactant: C[CH:1]1C[CH2:2]C(Cl)=N[CH2:3]1
product: C[CH2:1]C/[CH:2]=C(/Cl)N=[CH2:3]
bonds: broken C1-C3, C2-H4; formed C1-H4
reaction energy: 100 kJ/mol
barrier: 471 kJ/mol